Isomers by computed energy, kcal/mol (gas phase, electronic energies; best shapes found; machine-learned potential, ±0.6 kcal/mol)

CCN/C=C(/Cl)C(N)=S  0.0
CC/N=C/C(=S)C(N)Cl  18.9
CC/N=C/[C@]1(Cl)S[C@H]1N  23.6
C/C=N/C=C(\Cl)C(N)S  24.8